Calculated relative energies of isomers, kcal/mol (electronic energies, gas phase; best shapes found; ±0.5 kcal/mol)

isomer,energy
C=C(C)C(=O)ON,0.0
C=C(C)C(=O)NO,0.5
C=C(C)/C(O)=[NH+]/[O-],10.0
C=C(C)/C(O)=[NH+]\[O-],22.0
C=C(C)C1(O)NO1,22.0

---

isomer,energy
COB1/C(=C\N=O)OC1N,0.0
COB(C=N)C(O)=C=NO,1.3
COBC(=C=NO)OC=N,5.1
COB1C(=C=NO)OC1N,10.3

---

isomer,energy
C=C1CC(N(Cl)C(=O)S)CN1,0.0
C=C1CC(N(Cl)C(O)=S)CN1,2.9
O[C@@H]1SCC2=C[C@H](CN2)N1Cl,30.4

---

isomer,energy
C/N=C(/C)C(=O)Cl,0.0
CC1=NCC1(O)Cl,14.8
C=N/C(C)=C(/O)Cl,17.9
C[C@@]12NC[C@]1(Cl)O2,34.5